Isomers, calculated energies in eV (gas phase, electronic energies; best shapes found)

O=C/C(F)=C(/Cl)CF  0.00
O=CC(F)/C(Cl)=C/F  0.09 ± 0.02
OC1C=C(Cl)C1(F)F  0.10 ± 0.02
O/C=C(F)/C(Cl)=C/F  0.17 ± 0.02
O/C=C(F)\C(Cl)=C/F  0.40 ± 0.02
O[C@H]1C(F)=C(Cl)[C@@H]1F  0.46 ± 0.02
F[C@H]1[C@@H](Cl)[C@]2(F)O[C@H]12  1.09 ± 0.02

---

CC(Cl)C1=NCCSC1  0.00
C/C(Cl)=C1/CSCCN1  0.20 ± 0.03
C=C/N=C(\CS)C(C)Cl  0.75 ± 0.03
C=C(NCC=S)C(C)Cl  0.88 ± 0.03

---

O=C1CCC(O)N1CS  0.00
CCC(=O)N(C=O)CS  0.19 ± 0.03
O=CCCC(=O)NCS  0.44 ± 0.03
O=CCC/C(O)=N/CS  1.01 ± 0.03
O=C1CCC(O)[NH+]1C[S-]  1.65 ± 0.03

---

C=C1C=CC1=O  0.00
C#CC(=O)C=C  0.48 ± 0.01
C#CC(O)=C=C  1.58 ± 0.01
C#CC1=CCO1  1.59 ± 0.01

---

CCCC(=O)S[SiH2]C  0.00
CC[C@H](C=O)[Si@H](C)S  0.05 ± 0.02
CC/C=C(/S)O[SiH2]C  0.54 ± 0.02
CCC([SiH2]C)C(=O)S  0.72 ± 0.02
CCC([SiH2]C)C(O)=S  0.78 ± 0.02

---

C=C(CCC)C(=O)Cl  0.00
C=C=C(Cl)OCCC  1.99 ± 0.02
C=C[C-](Cl)/[O+]=C/CC  2.93 ± 0.09

---

OCCC1([SiH3])CS1  0.00
C=C([SiH3])C(S)CO  0.21 ± 0.02
OC/C=C(/[SiH3])CS  0.29 ± 0.02
[SiH3][C@H](CS)[C@H]1CO1  0.81 ± 0.02

---

S=C=C=C1C=CCO1  0.00
C=CC(=C=O)C=C=S  0.23 ± 0.02
C=CC1C(=O)C1=C=S  1.13 ± 0.02

---

C=NB(O)O  0.00
N=CB(O)O  0.35 ± 0.02
[CH]NB(O)O  1.20 ± 0.02
NC1OB1O  1.67 ± 0.02

---

CC1=C(C)OC(C)(C)C1  0.00
C=C(C)CC(C)C(C)=O  0.28 ± 0.02
C=C(C)C/C(C)=C(/C)O  0.68 ± 0.02